Easiest calculated reactions found for C#CCOC(=O)OC, by partner (electronic energies, gas phase; relative to separate molecules; machine-learned potential, ±3 kJ/mol)

| partner | products | barrier (kJ/mol) | reaction energy (kJ/mol) |
|---|---|---|---|
| formonitrile oxide | COC(=O)OCc1ccno1 | 48 | -342 |
| hydroxyborane | C=C(BO)COC(=O)OC | 68 | -221 |
| pyrrole | COC(=O)OC=C=CC1C=CNC1 | 182 | 1 |
| furan | COC(=O)OCC1=C[C@@H]2C=C[C@H]1O2 | 107 | -67 |
| methyl vinyl ether | COC(=O)OC=C=CC(C)OC | 160 | -101 |
| 1,3-butadiene | COC(=O)OCC1=CCC=CC1 | 93 | -262 |